Calculated reactions, lowest barriers found (gas phase, no zero-point energy; reactants and products apart; ±0.8 kcal/mol)

{
  "reactant": "C=N/C(N)=C(/C#N)CC(N)S",
  "reactions_kcal_mol": [
    {
      "product": "C=N/C(N)=C(/C#N)CC([NH3+])[S-]",
      "barrier": 30.7,
      "reaction_energy": 18.9,
      "type": "[1,3] hydrogen shift"
    },
    {
      "product": "C/N=C(N)\\C(C#N)=C/C(N)S",
      "barrier": 34.1,
      "reaction_energy": 1.1,
      "type": "[1,5] hydrogen shift"
    },
    {
      "product": "C=N/C(N)=C(/C#N)CC=N.S",
      "barrier": 43.7,
      "reaction_energy": 16.3,
      "type": "loss of hydrogen sulfide"
    },
    {
      "product": "C=NC(=N)C(=C=N)CC(N)S",
      "barrier": 50.6,
      "reaction_energy": 23.6,
      "type": "[1,5] hydrogen shift"
    },
    {
      "product": "C=N[C@]1(N)S[C@H](N)CC1=C=N",
      "barrier": 53.9,
      "reaction_energy": 18.9
    },
    {
      "product": "C=N/C(N)=C1\\CC(N)SC1=N",
      "barrier": 54.9,
      "reaction_energy": -10.6
    },
    {
      "product": "C=NC(N)C(=C)C#N.N=CS",
      "barrier": 61.5,
      "reaction_energy": 30.5
    }
  ]
}

* * *

{
  "reactant": "C/C(O)=C\\ON.O=CSN=C=S",
  "reactions_kcal_mol": [
    {
      "product": "CC(=O)C(ON)C(=S)NSC=O",
      "barrier": 8.7,
      "reaction_energy": -31.8,
      "type": "addition"
    },
    {
      "product": "CC(=O)[C@H](ON)[C@@H](O)SN=C=S",
      "barrier": 15.1,
      "reaction_energy": -24.2,
      "type": "addition"
    },
    {
      "product": "CC(=O)C(ON)N(C=S)SC=O",
      "barrier": 40.1,
      "reaction_energy": -24.2,
      "type": "addition"
    }
  ]
}

* * *

{
  "reactant": "N#CCCl.c1ccoc1",
  "reactions_kcal_mol": [
    {
      "product": "ClCC1=N[C@H]2C=C[C@@H]1O2",
      "barrier": 29.2,
      "reaction_energy": 10.1,
      "type": "[4+2] cycloaddition"
    },
    {
      "product": "ClC=C=NC1C=COC1",
      "barrier": 48.8,
      "reaction_energy": 23.8,
      "type": "addition"
    },
    {
      "product": "ClC=C=NC1CC=CO1",
      "barrier": 50.4,
      "reaction_energy": 19.8,
      "type": "addition"
    },
    {
      "product": "N#C[C@H](Cl)[C@@H]1C=CCO1",
      "barrier": 54.9,
      "reaction_energy": -6.5,
      "type": "addition"
    }
  ]
}